Computed reactions, easiest found (gas phase, electronic energies; products apart; closed-shell steps only)

Reactions of C=C(O)C(CC)CC=N

| product | barrier (kcal/mol) | reaction energy (kcal/mol) | kind |
|---|---|---|---|
| C=C1O[C@@H](N)C[C@@H]1CC | 40.3 ± 0.6 | -9.7 ± 0.6 |  |
| CC[C@@H]1C[C@H](N)CC1=O | 41.7 ± 0.6 | -21.4 ± 0.6 |  |
| C=C1O[C@@H](N)C[C@H]1CC | 47.5 ± 0.6 | -10.2 ± 0.6 |  |
| C=CNC/C(O)=C\CC | 50.6 ± 0.6 | 9.7 ± 0.6 | [3,3] sigmatropic shift |
| CCC1CCNCC1=O | 62.2 ± 0.6 | -14.8 ± 0.6 |  |
| C=C(O)C(/C=C/N)CC | 69.0 ± 0.6 | 3.4 ± 0.6 | [1,3] hydrogen shift |
| C=C=C(CC)CC=N.O | 90.0 ± 0.6 | 29.7 ± 0.6 | loss of water |
| C=C=O.CCCCC=N | 91.8 ± 0.6 | 19.4 ± 0.6 | loss of ketene |

Reactions of C=CC(=O)c1ccns1

| product | barrier (kcal/mol) | reaction energy (kcal/mol) | kind |
|---|---|---|---|
| C=C=C(O)c1ccns1 | 71.0 ± 0.6 | 24.5 ± 0.6 | [1,3] hydrogen shift |
| C=C/C([O-])=C1\C=C=[NH+]S1 | 83.4 ± 0.6 | 43.7 ± 0.6 | [1,2] hydrogen shift |
| C#C.O=C=C1CC=NS1 | 94.2 ± 0.7 | 72.6 ± 0.6 | loss of acetylene |
| C=C=C=O.c1cnsc1 | 95.4 ± 0.6 | 46.2 ± 0.6 |  |
| C=C/C(O)=C1/C=C=NS1 | 141.2 ± 2.1 | 68.1 ± 2.1 | [1,5] hydrogen shift |